Partners for C[Si](C)(Cl)CCO: lowest calculated barriers found (electronic energies, gas phase; reactants and products apart; closed-shell steps only; ±0.7 kcal/mol)

nitrone: CN(CCl)O[Si](C)(C)CCO, barrier 23.1 kcal/mol, ΔE -12.9 kcal/mol
dimethylborane: CB(C)C[Si](C)(Cl)CCO.[H][H], barrier 29.1 kcal/mol, ΔE -0.5 kcal/mol
formonitrile oxide: C[Si](C)(CCO)O/N=C\Cl, barrier 33.0 kcal/mol, ΔE -22.0 kcal/mol
vinyl alcohol: CC(O)OCC[Si](C)(C)Cl, barrier 45.8 kcal/mol, ΔE -23.1 kcal/mol
hydrogen sulfide: C.C[Si](S)(Cl)CCO, barrier 58.5 kcal/mol, ΔE -14.9 kcal/mol
2-methoxybutadiene: C=C[C@H](C[C@H](CO)[Si](C)(C)Cl)OC, barrier 95.5 kcal/mol, ΔE -14.0 kcal/mol